Calculated relative energies of isomers, kcal/mol (gas phase, electronic energies; best shapes found; machine-learned potential)

| isomer | energy |
|---|---|
| C=C/C=C(/C)C=O | 0.0 |
| CO/C=C1/C=CC1 | 34.2 ± 0.3 |
| C=CC=C=COC | 36.4 ± 0.3 |
| C#C/C=C\COC | 40.0 ± 0.3 |
| C/C=C\C#COC | 43.0 ± 0.3 |
| C=C/C=C\[C]OC | 60.2 ± 0.3 |

| isomer | energy |
|---|---|
| N=C/C=C\c1ccc(N)cc1 | 0.0 |
| NC=C=Cc1ccc(N)cc1 | 15.9 ± 0.8 |
| N=C1C=CC(C=C=CN)=CC1 | 42.1 ± 0.8 |
| N/C=C1\C=C2C=CC(N)=CC21 | 46.1 ± 0.8 |
| N/C=C/C=C1\C=C=C(N)C=C1 | 59.5 ± 2.2 |
| N[C@@H]1C2=C[C@]23C=C[C@@]1(N)C=C3 | 87.2 ± 0.8 |

| isomer | energy |
|---|---|
| B/C=C(/CC(S)OCC)OC | 0.0 |
| BC[C@@]1(OC)C[C@@H](OCC)S1 | 0.4 ± 0.8 |
| BCC(S)(/C=C/OCC)OC | 7.9 ± 0.8 |

| isomer | energy |
|---|---|
| CC1=C(NC=O)C(=S)PC1C | 0.0 |
| C[C@H]1P[C@@]2(C=S)NC(=O)[C@@]12C | 27.4 ± 0.8 |
| C[C@@H](P)[C@]1(C)C(=O)NC1=C=S | 42.1 ± 0.8 |
| C[C@@H](P)[C@@]1(C)C(=C=S)N=C1O | 57.1 ± 0.8 |

| isomer | energy |
|---|---|
| C=C/C=C\C=C\C1CC1 | 0.0 |
| C=C/C=C\C=C/C1CC1 | 1.8 ± 0.4 |
| CC/C=C/C#CC1CC1 | 13.3 ± 0.4 |
| C=CCC=C=CC1CC1 | 19.2 ± 0.4 |
| C(=CC1CC1)=CC1CC1 | 23.9 ± 0.4 |

| isomer | energy |
|---|---|
| C=CC1CC(O)=NSO1 | 0.0 |
| [O-]C1=N[S+]2CC2C(O)C1 | 11.5 ± 2.1 |
| C=CC(O)CC(=O)N=S | 21.4 ± 2.1 |
| C=CC(O)/C=C(/O)N=S | 26.2 ± 2.1 |

| isomer | energy |
|---|---|
| C=C1C=C(N)CO1 | 0.0 |
| C=C(N)CC=C=O | 7.2 ± 0.5 |
| C#COCC(C)=N | 45.4 ± 0.5 |
| C#COCC(=C)N | 47.9 ± 0.5 |

| isomer | energy |
|---|---|
| O=C=C/C=N/S | 0.0 |
| O=C1CC2SN12 | 7.7 ± 0.4 |
| O=C1C=CN1S | 10.9 ± 0.4 |
| O=C=C=CNS | 11.8 ± 0.4 |
| O[C]C=C=NS | 61.5 ± 0.5 |
| [O-]C#CCN=[SH+] | 68.9 ± 2.1 |

| isomer | energy |
|---|---|
| FC(F)=C/C=C/c1ccco1 | 0.0 |
| FC(F)C1=CC=C2OC=CC21 | 10.6 ± 0.8 |
| FC(F)C=C=Cc1ccco1 | 13.1 ± 0.8 |
| O=CC1C=C=C/C1=C\C(F)F | 67.2 ± 2.1 |
| FC(F)/C=C1\C=C2C=CC1O2 | 74.0 ± 0.8 |

| isomer | energy |
|---|---|
| N=C1CC[C@@]2(CN)SCN[C@@H]12 | 0.0 |
| N#CCCC1(CN)CNCS1 | 0.2 ± 0.8 |
| N#CCC/C(=C\N)CNCS | 15.6 ± 0.8 |
| C=NCC(S)(CN)CCC#N | 17.7 ± 0.8 |
| NCC12CC[C]NN(CS1)C2 | 64.4 ± 0.8 |